Isomers by computed energy, kJ/mol (electronic energies, gas phase; best shapes found; ±3 kJ/mol)

| isomer | energy |
|---|---|
| Sc1ccc[nH]1 | 0 |
| S=C1C=CCN1 | 7 |
| SC1=NCC=C1 | 49 |
| SC1C=CC=N1 | 73 |
| C1=C[C@H]2S[C@H]2N1 | 80 |

| isomer | energy |
|---|---|
| COc1ccc(P(C)C)[nH]1 | 0 |
| COC1=NC(P(C)C)C=C1 | 15 |
| COC1C=CC(P(C)C)=N1 | 73 |
| C[OH+][c-]1ccc(P(C)C)n1 | 245 |

| isomer | energy |
|---|---|
| N#Cc1ccc(CF)[nH]1 | 0 |
| N#CC1=NC(CF)C=C1 | 77 |
| N#CC1C=CC(CF)=N1 | 84 |
| N#CC(=N)C=C=CCF | 200 |

| isomer | energy |
|---|---|
| CNC1=NC(C)(O)OC1 | 0 |
| CNC(C=O)NC(C)=O | 13 |
| CNC(C=O)/N=C(\C)O | 65 |
| C=C(O)N1[C@@H](NC)[C@H]1O | 182 |